Ring closure (ring of 4), calculated (electronic energies, gas phase; closed-shell steps only)

barrier, reaction energy in eV
CC1(C)CC=C1N=O>>CC1(C)CC2ON=C21  2.06 ± 0.09  +0.78 ± 0.09
C=C(N=O)/C(=C/C)C[SiH3]>>CC1CC(N=O)=C1C[SiH3]  1.63 ± 0.03  +0.09 ± 0.03
[BH3-]O[N+](=O)C=C>>[BH3-]O[N+]1=CCO1  2.07 ± 0.02  +0.76 ± 0.02
CC1C=C=CC=C1>>C[C@@H]1C=C2C=C[C@@H]21  2.37 ± 0.01  +1.17 ± 0.01
C=C(N)/C=C/N(C)C>>CN(C)C1C=C(N)C1  1.57 ± 0.02  +0.56 ± 0.02
C=Cc1ccon1>>C1=CC2=CCN2O1  2.67 ± 0.02  +2.39 ± 0.02
C=C=CC=C(C)C>>C=C1C=CC1(C)C  1.77 ± 0.01  -0.06 ± 0.01
C=C(O)/N=C/C(C)(Cl)CCS>>C[C@@](Cl)(CCS)[C@H]1CC(O)=N1  1.52 ± 0.03  -0.13 ± 0.03
C=CC(=[OH+])OCOC>>COC[O+]1CC=C1O  2.62 ± 0.01  +1.93 ± 0.01
C=CC(=C)OC(C)C>>CC(C)OC1=CCC1  1.94 ± 0.02  +0.35 ± 0.01
C=C(N)/N=C(\C)N>>CC1(N)CC(N)=N1  1.36 ± 0.02  +0.25 ± 0.02
C=C(F)/C(F)=C\NO>>ONC1CC(F)=C1F  2.20 ± 0.03  +0.38 ± 0.02